Lowest calculated barriers found (gas phase, no zero-point energy; reactants and products apart; closed-shell steps only; from a machine-learned potential)

Reactant: CC1=C(O)CSNC1=O
Product: CC1=C(O)CSN=C1O
Barrier: 41.4 ± 0.6 kcal/mol
Reaction energy: +5.9 ± 0.6 kcal/mol

Reactant: CC1=C(O)CSNC1=O
Product: CC1C(=O)CSNC1=O
Barrier: 64.8 ± 0.6 kcal/mol
Reaction energy: -6.7 ± 0.6 kcal/mol

Reactant: CC1=C(O)CSNC1=O
Product: C=C1[C@@]2(O)CSN[C@@]12O
Barrier: 65.9 ± 0.7 kcal/mol
Reaction energy: +56.4 ± 0.6 kcal/mol

Reactant: CC1=C(O)CSNC1=O
Product: CC1=C(O)NSCC1=O
Barrier: 70.8 ± 0.6 kcal/mol
Reaction energy: +5.9 ± 0.6 kcal/mol

Reactant: CC1=C(O)CSNC1=O
Product: CC1=C([O-])[NH2+]SCC1=O
Barrier: 82.5 ± 0.6 kcal/mol
Reaction energy: +26.2 ± 0.7 kcal/mol

Reactant: CC1=C(O)CSNC1=O
Product: CSNC(=O)C(C)=C=O
Barrier: 90.8 ± 0.6 kcal/mol
Reaction energy: +9.8 ± 0.6 kcal/mol

* * *

Reactant: O=C1SC2=CC1CC2
Product: S=C1C=CCC1.[C-]#[O+]
Barrier: 4.4 ± 0.6 kcal/mol
Reaction energy: -43.5 ± 0.6 kcal/mol

Reactant: O=C1SC2=CC1CC2
Product: O=C1C=CC2(CC2)S1
Barrier: 41.2 ± 2.1 kcal/mol
Reaction energy: -45.0 ± 0.6 kcal/mol

Reactant: O=C1SC2=CC1CC2
Product: O=C1S[C@H]2[C@H]3C[C@@H]1[C@H]32
Barrier: 74.8 ± 2.1 kcal/mol
Reaction energy: -32.5 ± 0.6 kcal/mol

* * *

Reactant: C=NC(/C=C/P)=N\C(=O)CC
Product: CCC/N=C(/C=C/P)N=C=O
Barrier: 53.8 ± 0.8 kcal/mol
Reaction energy: -12.6 ± 0.8 kcal/mol

* * *

Reactant: FCC1(S)CO1
Product: OCC(=S)CF
Barrier: 35.1 ± 0.4 kcal/mol
Reaction energy: -14.4 ± 0.4 kcal/mol

Reactant: FCC1(S)CO1
Product: O=CC(S)CF
Barrier: 48.6 ± 2.0 kcal/mol
Reaction energy: -20.4 ± 0.4 kcal/mol

Reactant: FCC1(S)CO1
Product: OC/C(S)=C/F
Barrier: 58.7 ± 0.5 kcal/mol
Reaction energy: -11.5 ± 0.4 kcal/mol

Reactant: FCC1(S)CO1
Product: OC/C(S)=C\F
Barrier: 63.7 ± 0.4 kcal/mol
Reaction energy: -10.6 ± 0.4 kcal/mol

Reactant: FCC1(S)CO1
Product: COC(=S)CF
Barrier: 68.4 ± 0.4 kcal/mol
Reaction energy: -16.7 ± 0.4 kcal/mol

Reactant: FCC1(S)CO1
Product: FC1(S)COC1
Barrier: 72.6 ± 0.4 kcal/mol
Reaction energy: -0.6 ± 0.4 kcal/mol

Reactant: FCC1(S)CO1
Product: CF.S=C1CO1
Barrier: 93.1 ± 0.5 kcal/mol
Reaction energy: +21.3 ± 0.4 kcal/mol

* * *

Reactant: CC1(ON)C[SiH2]C1
Product: C=C(C)C[SiH2]ON
Barrier: 37.6 ± 0.5 kcal/mol
Reaction energy: -27.7 ± 0.5 kcal/mol

Reactant: CC1(ON)C[SiH2]C1
Product: C=C(C)ON.C=[SiH2]
Barrier: 56.3 ± 0.5 kcal/mol
Reaction energy: +48.3 ± 0.5 kcal/mol

* * *

Reactant: C[C@H]1CC(=O)O[C@@H](C)N1C
Product: C=CN(C)C(C)CC(=O)O
Barrier: 40.9 ± 0.7 kcal/mol
Reaction energy: +7.8 ± 0.7 kcal/mol

Reactant: C[C@H]1CC(=O)O[C@@H](C)N1C
Product: CC(=O)N(C)C(C)CC=O
Barrier: 61.5 ± 0.7 kcal/mol
Reaction energy: +2.8 ± 0.7 kcal/mol

Reactant: C[C@H]1CC(=O)O[C@@H](C)N1C
Product: C[C@@H](C=C=O)N(C)[C@H](C)O
Barrier: 76.0 ± 0.7 kcal/mol
Reaction energy: +32.7 ± 0.7 kcal/mol

Reactant: C[C@H]1CC(=O)O[C@@H](C)N1C
Product: C/N=C(\C)CC=O.CC=O
Barrier: 79.3 ± 0.7 kcal/mol
Reaction energy: +37.0 ± 0.7 kcal/mol

Reactant: C[C@H]1CC(=O)O[C@@H](C)N1C
Product: C[C@H]1C[C@@]2(O)CN1[C@H](C)O2
Barrier: 89.0 ± 0.7 kcal/mol
Reaction energy: +12.0 ± 0.7 kcal/mol

* * *

Reactant: C=C/C(=C/N=C/O)NN
Product: C=CC(/C=N\CO)=N\N
Barrier: 38.9 ± 0.6 kcal/mol
Reaction energy: +7.7 ± 0.6 kcal/mol

Reactant: C=C/C(=C/N=C/O)NN
Product: C=CC(=N)/C=N\C(N)O
Barrier: 51.8 ± 2.1 kcal/mol
Reaction energy: -14.3 ± 0.6 kcal/mol

Reactant: C=C/C(=C/N=C/O)NN
Product: C=C[C@H]1C=N[C@H](O)NN1
Barrier: 56.1 ± 0.7 kcal/mol
Reaction energy: +0.4 ± 0.6 kcal/mol

* * *

Reactant: C=CN(C)C#CNCF
Product: C=CN(C)C#CN=C.F
Barrier: 51.6 ± 0.7 kcal/mol
Reaction energy: +13.2 ± 0.6 kcal/mol

Reactant: C=CN(C)C#CNCF
Product: C=CN(C)[C]/C=N\CF
Barrier: 70.0 ± 0.6 kcal/mol
Reaction energy: +9.6 ± 0.6 kcal/mol

Reactant: C=CN(C)C#CNCF
Product: C=C.CN=C=C=NCF
Barrier: 98.7 ± 0.6 kcal/mol
Reaction energy: +27.2 ± 0.7 kcal/mol

* * *

Reactant: OC1=C[C@H]2N[C@H]2C1
Product: C=C(O)/C=C\C=N
Barrier: 46.0 ± 2.1 kcal/mol
Reaction energy: -6.0 ± 0.5 kcal/mol

Reactant: OC1=C[C@H]2N[C@H]2C1
Product: OC1=C[CH-][NH+]=CC1
Barrier: 46.3 ± 2.1 kcal/mol
Reaction energy: +8.8 ± 0.5 kcal/mol

Reactant: OC1=C[C@H]2N[C@H]2C1
Product: NC1C=CC(O)=C1
Barrier: 57.4 ± 0.5 kcal/mol
Reaction energy: -10.9 ± 0.5 kcal/mol

Reactant: OC1=C[C@H]2N[C@H]2C1
Product: O=C1C[C@H]2N[C@H]2C1
Barrier: 63.3 ± 0.5 kcal/mol
Reaction energy: -12.7 ± 0.5 kcal/mol

Reactant: OC1=C[C@H]2N[C@H]2C1
Product: OC1C=CN=CC1
Barrier: 74.6 ± 0.5 kcal/mol
Reaction energy: -11.8 ± 0.5 kcal/mol

Reactant: OC1=C[C@H]2N[C@H]2C1
Product: N=C1C=CC(O)C1
Barrier: 75.7 ± 2.1 kcal/mol
Reaction energy: -17.6 ± 0.5 kcal/mol

Reactant: OC1=C[C@H]2N[C@H]2C1
Product: C[C@@H]1N[C@@H]1C=C=O
Barrier: 87.2 ± 0.5 kcal/mol
Reaction energy: +10.3 ± 0.5 kcal/mol

* * *

Reactant: C/N=C(\O)Cl.OC1([SiH3])CN1
Product: CN[C@](O)(Cl)O[C@]1([SiH3])CN1
Barrier: 38.8 ± 0.7 kcal/mol
Reaction energy: -16.3 ± 0.7 kcal/mol

Reactant: C/N=C(\O)Cl.OC1([SiH3])CN1
Product: C/N=C(/Cl)O[SiH2]C1(O)CN1.[H][H]
Barrier: 45.2 ± 0.7 kcal/mol
Reaction energy: -17.8 ± 0.7 kcal/mol

Reactant: C/N=C(\O)Cl.OC1([SiH3])CN1
Product: C/N=C(/Cl)N1CC1(O)[SiH3].O
Barrier: 50.7 ± 0.7 kcal/mol
Reaction energy: -3.1 ± 0.7 kcal/mol

* * *

Reactant: CC[C@H]1[C@@H](C)CCC[C@@H]1S
Product: CCC1=CCCCC1C.S
Barrier: 72.6 ± 0.7 kcal/mol
Reaction energy: +17.8 ± 0.7 kcal/mol

Reactant: CC[C@H]1[C@@H](C)CCC[C@@H]1S
Product: CCCC(C)CCCC=S
Barrier: 78.8 ± 0.7 kcal/mol
Reaction energy: +20.4 ± 0.7 kcal/mol

* * *

Reactant: N#COC1=CCCN1N
Product: N.N#COC1=NCC=C1
Barrier: 48.6 ± 2.1 kcal/mol
Reaction energy: -20.5 ± 0.6 kcal/mol

Reactant: N#COC1=CCCN1N
Product: N#COC1=[N+]([NH-])CCC1
Barrier: 69.8 ± 0.7 kcal/mol
Reaction energy: +11.4 ± 0.7 kcal/mol

Reactant: N#COC1=CCCN1N
Product: C=C/C(=N\CN)OC#N
Barrier: 91.5 ± 2.1 kcal/mol
Reaction energy: -16.0 ± 0.6 kcal/mol